Computed reactions and their energies (gas phase, electronic energies; products apart; closed-shell steps only; ±0.6 kcal/mol)

Start: CCP(C)C(C)[SiH3]

| product | reaction energy (kcal/mol) |
|---|---|
| C=C[SiH3].CCPC | 29.5 |
| CCP(C)CC[SiH3] | 0.5 |
| CC[SiH2]P(C)CC | -7.9 |
| CCP(CC)C[SiH3] | -1.2 |

---

Start: C=C(O)[C@]1(CC)C[C@@]1(S)CN

| product | reaction energy (kcal/mol) |
|---|---|
| CC/C(CC(=S)CN)=C(\C)O | -10.7 |
| CCC1=C(O)CSC(CN)C1 | -22.4 |
| C=C(O)C(C)(CC)C(=S)CN | -5.6 |
| C=C(O)C1(CC)C/C1=C\N.S | 26.9 |